Computed reactions, easiest found (electronic energies, gas phase; relative to separate molecules; products apart, ions in contact; closed-shell steps only; from a machine-learned potential)

From C=CNN1C=C1.N=C(Cl)CCCl

| product | barrier (kcal/mol) | reaction energy (kcal/mol) |
|---|---|---|
| ClC/C=C(\Cl)NCCNN1C=C1 | 44.5 ± 0.8 | -13.0 ± 0.8 |

From CN(C=O)Cc1ccc(Cl)cc1

| product | barrier (kcal/mol) | reaction energy (kcal/mol) |
|---|---|---|
| C=C1C=CC(Cl)=CC1O/C=N/C | 70.8 ± 0.8 | 47.9 ± 0.8 |
| C=C1C=CC(Cl)=CC1O/C=N\C | 71.7 ± 0.8 | 52.3 ± 0.8 |
| C=C1C=CC(Cl)=CC1.C=NC=O | 78.4 ± 0.9 | 61.6 ± 0.9 |
| O=CN1CC2=CCC(Cl)=CC2C1 | 91.9 ± 0.9 | 17.8 ± 0.9 |

From C1=NCCCO1.C=NCC#CS

| product | barrier (kcal/mol) | reaction energy (kcal/mol) |
|---|---|---|
| C1=[NH+]CCCO1.C=NCC#C[S-] | -3.0 ± 0.8 | -5.5 ± 0.8 |
| C=NC=C=C(S)C1NCCCO1 | 30.1 ± 0.8 | -12.2 ± 0.8 |
| SC#C/C=N/CN1CCCOC1 | 33.3 ± 0.8 | -11.0 ± 0.8 |
| SC#CCNCC1N=CCCO1 | 37.4 ± 0.9 | -16.6 ± 0.8 |

From C=C(ON)[C@@H](C=O)[C@H]1C=NC1

| product | barrier (kcal/mol) | reaction energy (kcal/mol) |
|---|---|---|
| C=N/C=C/C(C=O)C(=C)ON | 35.1 ± 0.8 | -4.1 ± 0.8 |
| C=N/C=C\C(C=O)C(=C)ON | 40.4 ± 0.8 | -4.7 ± 0.8 |
| NO[C@@H]1C[C@H]2N=C[C@H]2[C@@H]1C=O | 45.7 ± 2.1 | -16.9 ± 0.8 |
| C=C(ON)[C@H]1[C@@H](O)[C@H]2N=C[C@H]21 | 58.6 ± 0.8 | 12.8 ± 0.8 |
| C=C(CC1C=NC1)ONC=O | 94.3 ± 0.8 | -8.6 ± 0.8 |